Isomers by computed energy, kcal/mol (electronic energies, gas phase; best shapes found)

C=C(F)P([S-])[N+](C)=N < CN1NSCC(F)=P1 < C=C(F)P1SNN1C < C=C(F)/P=[N+](/C)N[S-] < C=C(F)P(#[N+]C)S[NH-]
0.0, 8.9 ± 0.6, 16.4 ± 0.6, 29.7 ± 0.6, 32.9 ± 2.1